Substituent effects on [R]C=C with phenol (addition), computed (gas phase, no zero-point energy; relative to separate molecules; lowest routes found; machine-learned potential, ±0.8 kcal/mol)

R = methylthio: C=CSC.Oc1ccccc1 → CSC(C)Oc1ccccc1

| R | barrier (kcal/mol) | reaction energy (kcal/mol) |
|---|---|---|
| methylthio | 42.4 | -14.7 |
| chloromethyl | 48.6 | -18.5 |
| fluoromethyl | 50.2 | -17.8 |
| aminomethyl | 48.5 | -18.3 |
| oxiranyl | 49.0 | -16.4 |